Easiest reactions found, calculated (gas phase, no zero-point energy; products apart; closed-shell steps only)

Start: NCC(C/C=C/O)=C(O)O

| product | barrier (kcal/mol) | reaction energy (kcal/mol) |
|---|---|---|
| NCC(=C=O)C/C=C/O.O | 48 ± 1 | 20 ± 1 |
| NCC(/C=C\CO)C(=O)O | 77 ± 1 | -13 ± 1 |
| NC[C@H]1C=C[C@@H](O)C1(O)O | 77 ± 1 | -14 ± 1 |

Start: O=C=C(O)C1CC1

| product | barrier (kcal/mol) | reaction energy (kcal/mol) |
|---|---|---|
| CCC=C=O.[C-]#[O+] | 62 ± 1 | -25 ± 1 |

Start: CC(=O)[C@]12C[C@H]1CO2

| product | barrier (kcal/mol) | reaction energy (kcal/mol) |
|---|---|---|
| C=CCC(=O)C(C)=O | 36 ± 2 | -30 ± 1 |
| C=O.CC(=O)C1=CC1 | 67 ± 2 | 33 ± 1 |
| C=C(O)[C@]12C[C@H]1CO2 | 69 ± 1 | 12 ± 1 |

Start: CC1(C(=O)CNO)CCOC1

| product | barrier (kcal/mol) | reaction energy (kcal/mol) |
|---|---|---|
| CC1(C(=O)C=N)CCOC1.O | 52 ± 1 | -25 ± 1 |
| CC1(/C([O-])=C/[NH2+]O)CCOC1 | 64 ± 1 | 23 ± 1 |
| C=CC(C)(CO)C(=O)CNO | 84 ± 1 | 9 ± 1 |

Start: CCO/C(=C/CO)CN

| product | barrier (kcal/mol) | reaction energy (kcal/mol) |
|---|---|---|
| C=C.NCC(=O)CCO | 53 ± 1 | 6 ± 1 |

Start: CSCC1(C)BC1

| product | barrier (kcal/mol) | reaction energy (kcal/mol) |
|---|---|---|
| BC/C(C)=C\SC | 11 ± 1 | -15 ± 1 |
| BCC(=C)CSC | 12 ± 1 | -12 ± 1 |
| B/C=C(\C)CSC | 35 ± 1 | -18 ± 1 |
| C=C(C)[BH-]1C[S+]1C | 36 ± 1 | -29 ± 1 |
| B/C=C(/C)CSC | 46 ± 1 | -19 ± 1 |